Calculated reactions and barriers (gas phase, electronic energies; relative to separate molecules; closed-shell steps only; ±1 kcal/mol)

reactant: F[C:4](OON1NS1)=[O:3].N#C[C:1]1=C[CH2:2]S1
product: N#C[C@:1]1([C@@:4](F)(OON2NS2)[OH:3])C=[CH:2]S1
bonds: broken C2–H5; formed C1–C4, H5–O3
reaction energy: -3.8 kcal/mol
barrier: 51.8 kcal/mol